Calculated reactions, lowest barriers found (electronic energies, gas phase; relative to separate molecules; products apart, ions in contact; closed-shell steps only)

**C[C@@H](Cl)[C@@](F)(NN)C(=S)Cl**
  CC(Cl)/C(F)=C(/S)Cl.N=N   ΔE +113 ± 3 kJ/mol; activation energy 174 ± 3 kJ/mol
  C[C@@H](Cl)[C@](F)(C#[S+])NN.[Cl-]   ΔE +172 ± 3 kJ/mol; activation energy 208 ± 3 kJ/mol
  C=CCl.NN/C(F)=C(\S)Cl   ΔE +131 ± 3 kJ/mol; activation energy 212 ± 3 kJ/mol
  CC(Cl)/C(F)=N/N.Cl.[C-]#[S+]   ΔE +174 ± 3 kJ/mol; activation energy 220 ± 3 kJ/mol
  CCCl.N/N=C(/F)C(=S)Cl   ΔE +51 ± 3 kJ/mol; activation energy 460 ± 3 kJ/mol

**CC(=O)CP.CCC(=O)CC**
  CCC(O)(CC)O/C(C)=C/P   ΔE +18 ± 3 kJ/mol; activation energy 144 ± 3 kJ/mol
  C=C(CP)OC(O)(CC)CC   ΔE +23 ± 3 kJ/mol; activation energy 145 ± 3 kJ/mol
  CCC(CC)OPCC(C)=O   ΔE -73 ± 3 kJ/mol; activation energy 264 ± 3 kJ/mol

**CC1=C2CNC1CCO2**
  C=C.CC1=CNCC1=O   ΔE -205 ± 3 kJ/mol; activation energy 58 ± 3 kJ/mol
  C=C[C@@H]1NCC(=O)[C@H]1C   ΔE -265 ± 3 kJ/mol; activation energy 217 ± 3 kJ/mol

**COC(C)[SiH3].Cn1cnnc1**
  CO[C@@H](C)[SiH2][C@@H]1N=NCN1C   ΔE +28 ± 3 kJ/mol; activation energy 179 ± 3 kJ/mol
  COC(C)[SiH2][N+]1(C)[CH-]N=NC1   ΔE +129 ± 3 kJ/mol; activation energy 255 ± 4 kJ/mol
  CO[C@@H](C)[SiH2][C@H]1NN=CN1C   ΔE +11 ± 3 kJ/mol; activation energy 302 ± 10 kJ/mol
  CCOC.Cn1cnnc1[SiH3]   ΔE -29 ± 3 kJ/mol; activation energy 313 ± 3 kJ/mol
  COC(C)[SiH2]/N=C/N(C)C=N   ΔE -152 ± 3 kJ/mol; activation energy 372 ± 9 kJ/mol

**C=C1[C@@H]2S[C@]12Br.O=NC1=C(F)C1**
  F[C@@]12CC1=NO[C@]1(C2)[C@@H]2S[C@@]21Br   ΔE -289 ± 4 kJ/mol; activation energy 57 ± 4 kJ/mol
  [O-]/N=C1/CC1(F)CC1=C[S+]=C1Br   ΔE -235 ± 9 kJ/mol; activation energy 59 ± 9 kJ/mol
  F[C@]12CC1=NOC[C@]21[C@@H]2S[C@@]21Br   ΔE -266 ± 4 kJ/mol; activation energy 64 ± 4 kJ/mol

**C=NC(=O)C(O)NC**
  C=NC(=O)C=O.CN   ΔE +89 ± 2 kJ/mol; activation energy 164 ± 2 kJ/mol
  CN=C=O.CNC=O   ΔE -66 ± 2 kJ/mol; activation energy 181 ± 2 kJ/mol
  C/N=C/O.CN=C=O   ΔE -18 ± 2 kJ/mol; activation energy 193 ± 2 kJ/mol
  C=N[C@@]1(O)O[C@@H]1NC   ΔE +82 ± 2 kJ/mol; activation energy 206 ± 2 kJ/mol
  C=N.C=N/C(O)=C\O   ΔE +163 ± 2 kJ/mol; activation energy 264 ± 2 kJ/mol
  C=NC(=O)/C=N\C.O   ΔE +72 ± 2 kJ/mol; activation energy 271 ± 2 kJ/mol

**CP(C)SCN.NC=C(N)N**
  CP(C)NC=C(N)N.NCS   ΔE +33 ± 3 kJ/mol; activation energy 218 ± 3 kJ/mol
  CP(C)SCNC(N)C(N)N   ΔE -60 ± 3 kJ/mol; activation energy 291 ± 3 kJ/mol

**CC[N+](=N)[BH2-]/C(Cl)=N\C**
  C=NC1(Cl)[BH2-][N+]1(N)CC   ΔE +48 ± 3 kJ/mol; activation energy 167 ± 3 kJ/mol
  CCN(N)B/C(Cl)=N\C   ΔE -96 ± 3 kJ/mol; activation energy 245 ± 3 kJ/mol
  C/N=C(/Cl)[BH2-][N+]#N.CC   ΔE -79 ± 3 kJ/mol; activation energy 338 ± 9 kJ/mol

**CC1CN1F.CCn1nco[pH]o1**
  CCn1ncop(N2CC2C)o1.F   ΔE -276 ± 4 kJ/mol; activation energy 158 ± 4 kJ/mol
  CC1CN1.CCn1ncop(F)o1   ΔE -338 ± 4 kJ/mol; activation energy 232 ± 9 kJ/mol

**C[BH2-]/[N+](C)=C\CO**
  C.C[N+]1=CCO[BH2-]1   ΔE -56 ± 2 kJ/mol; activation energy 240 ± 2 kJ/mol
  C[BH2-][NH+](C)C1CO1   ΔE +63 ± 2 kJ/mol; activation energy 284 ± 2 kJ/mol
  C=C=[N+](C)[BH2-]C.O   ΔE +106 ± 2 kJ/mol; activation energy 308 ± 2 kJ/mol
  CBN(C)C(C)O   ΔE -146 ± 2 kJ/mol; activation energy 351 ± 2 kJ/mol
  C=C[N+](=C)[BH2-]C.O   ΔE +64 ± 2 kJ/mol; activation energy 376 ± 2 kJ/mol

**C[C@@H]1[C@H](N)[C@H]1F.NC#CNCO**
  C[C@H]1[C@H](F)[C@H]1N[C@@H]([C]N)NCO   ΔE -24 ± 4 kJ/mol; activation energy 197 ± 4 kJ/mol

**C=C/C=C(\O)[BH2-][NH2+][C@@H](Cl)[C@H](N)O**
  C=C/C=C(\O)[BH2-][NH2+]C(Cl)C=O.N   ΔE +63 ± 4 kJ/mol; activation energy 201 ± 4 kJ/mol
  N[C@H](O)[C@H](Cl)[NH2+][BH2-][C@]1(O)C=CC1   ΔE +69 ± 4 kJ/mol; activation energy 230 ± 4 kJ/mol
  C=C/C=C(\O)[BH2-][NH2+]C(Cl)C=N.O   ΔE +78 ± 4 kJ/mol; activation energy 260 ± 4 kJ/mol